Computed reactions and barriers (gas phase, no zero-point energy; relative to separate molecules; machine-learned potential, ±0.9 kcal/mol)

N[C:3]#CC#[C:4]F.O=CC1C[C:1]1=[O:2]>>N[C:3]1=C=C=[C:4](F)[C@@:1]2(C[C@H]2C=O)[O:2]1
formed C1–C4, O2–C3
Ea = 18.0 kcal/mol   ΔE -23.5 kcal/mol

N[C:3]#CC#[C:4]F.O=C1CC1[CH:2]=[O:1]>>N[C:3]1=C=C=[C:4](F)[C@H:2]([C@H]2CC2=O)[O:1]1
formed O1–C3, C2–C4
Ea = 22.6 kcal/mol   ΔE -7.7 kcal/mol

N[C:3]#CC#[C:4]F.O=CC1C[C:1]1=[O:2]>>N[C:3]1=C=C=[C:4](F)[O:2][C@@:1]12C[C@@H]2C=O
formed C1–C3, O2–C4
Ea = 26.3 kcal/mol   ΔE -18.2 kcal/mol